Calculated barriers (gas phase, electronic energies; closed-shell steps only; ±2 kJ/mol)

CCCC[C:1](N)([NH2:2])[CH2:3]N>>CCCC/[C:1](N)=[CH:3]/N.[NH3:2]
broken C1–N2, C3–H4; formed N2–H4
barrier 302 kJ/mol

CCC[CH2:1][C:2](N)(CN)[NH2:3]>>CCC/[CH:1]=[C:2](\N)CN.[NH3:3]
broken C1–H4, C2–N3; formed N3–H4
barrier 310 kJ/mol

CCCC[C:1](N)(N)[CH2:2][NH2:3]>>CCCC[CH:1](N)N.[CH2:2]=[NH:3]
broken C1–C2, N3–H4; formed C1–H4
barrier 443 kJ/mol

* * *

CCP/C(C)=C(\[NH2:1])[SH:2]>>CCP/C(C)=C(\[NH3+:1])[S-:2]
broken S2–H3; formed N1–H3
barrier 131 kJ/mol

CCP/[C:1](C)=C(\N)[SH:2]>>CCP[CH:1](C)C(N)=[S:2]
broken S2–H3; formed C1–H3
barrier 194 kJ/mol

CCP/[C:1](C)=C(/S)[NH2:2]>>CCP[CH:1](C)C(S)=[NH:2]
broken N2–H3; formed C1–H3
barrier 244 kJ/mol

C/C([PH:3][CH2:2][CH3:1])=[C:4](/N)S>>CC(=[PH:3])[CH:4](N)S.[CH2:1]=[CH2:2]
broken C1–H5, C2–P3; formed C4–H5
barrier 247 kJ/mol

CCP/C(C)=[C:1](\[NH2:2])[SH:3]>>CCPC(C)=[C:1]=[NH:2].[SH2:3]
broken C1–S3, N2–H4; formed S3–H4
barrier 250 kJ/mol